Lowest calculated barriers found (gas phase, electronic energies; reactants and products apart; closed-shell steps only; from a machine-learned potential)

CC(CN)/N=C(\CN)ON
* CC(CN)N[C]CN.N=O, ΔE 69.9 ± 0.7 kcal/mol   activation energy 76.5 ± 0.7 kcal/mol
* C/C=N/C(=C/N)ON.CN, ΔE 28.9 ± 0.7 kcal/mol   activation energy 80.0 ± 0.7 kcal/mol  (loss of methylamine)
* C=C(/N=C(\C)CN)ON.N, ΔE 21.5 ± 0.7 kcal/mol   activation energy 88.9 ± 2.1 kcal/mol  (loss of ammonia)


CC1(PO)C=N1.O=C1CC=CS1
* C[C@]1(P(O)[C@@H]2CCC(=O)S2)C=N1, ΔE -30.8 ± 0.8 kcal/mol   activation energy 35.3 ± 0.9 kcal/mol  (addition)
* CC1(POC(=O)C/C=C\S)C=N1, ΔE -5.0 ± 0.8 kcal/mol   activation energy 40.0 ± 0.8 kcal/mol


CC(F)/C(N)=C(/O)NF
* C/C(F)=C(/N)C(=N)O.F, ΔE -45.1 ± 0.6 kcal/mol   activation energy 7.7 ± 0.6 kcal/mol  (loss of hydrogen fluoride)
* CC(F)C(=[NH2+])C(=N)[O-].F, ΔE -34.7 ± 0.7 kcal/mol   activation energy 14.7 ± 0.6 kcal/mol  (loss of hydrogen fluoride)
* C/C=C(N)/C(O)=N/F.F, ΔE -4.4 ± 0.6 kcal/mol   activation energy 31.7 ± 0.6 kcal/mol  (loss of hydrogen fluoride)


C[C@H]1CC[C@@](C)(N)[C@]1(N)S
* CCCCC(C)(N)C(N)=S, ΔE -7.3 ± 0.7 kcal/mol   activation energy 64.5 ± 0.7 kcal/mol
* C=C(N)CC[C@H](C)[C@@H](N)S, ΔE 14.1 ± 0.7 kcal/mol   activation energy 86.5 ± 0.7 kcal/mol
* CC(=N)CC[C@H](C)[C@@H](N)S, ΔE 7.3 ± 0.7 kcal/mol   activation energy 90.2 ± 0.7 kcal/mol
* CCCCC(C)(N)C(=N)S, ΔE 6.4 ± 0.7 kcal/mol   activation energy 93.1 ± 0.7 kcal/mol